Computed reactions and barriers (electronic energies, gas phase; products apart; ±0.03 eV)

CCOC(NC=[CH2:1])=[C:2]=C(C)Cl → CCOC1=[NH+][CH-][CH2:1]/[C:2]1=C(\C)Cl (ring closure (ring of 5)): formed C1–C2; barrier 1.38 eV   ΔE = 0.32 eV

CCO[C:3](=C=[C:4](C)Cl)[NH:2]C=[CH2:1] → CCO[C:3]#C[C:4](C)(Cl)[CH2:1]C=[NH:2] ([3,3] sigmatropic shift): broken N2–C3; formed C1–C4; barrier 1.96 eV   ΔE = 0.40 eV

C=C[NH:1]C(OCC)=[C:2]=C(C)Cl → C=C/[N:1]=C(OCC)/[CH:2]=C(\C)Cl ([1,3] hydrogen shift): broken N1–H3; formed C2–H3; barrier 2.10 eV   ΔE = -0.76 eV

C=CN[C:1](=C=C(Cl)[CH3:2])[O:3]CC → C=CN[C:1]#CC(Cl)=[CH2:2].CC[OH:3] (loss of ethanol): broken C1–O3, C2–H4; formed O3–H4; barrier 3.04 eV   ΔE = 1.21 eV